Easiest reactions found, calculated (gas phase, electronic energies; reactants and products apart; closed-shell steps only)

CC1N=CCS1.NC1=C(N)NC1

| product | barrier (kcal/mol) | reaction energy (kcal/mol) | kind |
|---|---|---|---|
| C[C@H]1N[C@H]([C@]2(N)CN=C2N)CS1 | 18 ± 1 | -33 ± 1 | addition |
| C[C@H]1N[C@@H]([C@]2(N)CNC2=N)CS1 | 23 ± 1 | -34 ± 1 | addition |
| C[C@H]1N[C@H]([C@@]2(N)NCC2=N)CS1 | 26 ± 1 | -21 ± 1 | addition |

NN1CCOC=C1O

| product | barrier (kcal/mol) | reaction energy (kcal/mol) | kind |
|---|---|---|---|
| C=C.N/N=C(\O)C=O | 49 ± 1 | +10 ± 1 | retro-[4+2] cycloaddition |
| NN1CCOCC1=O | 50 ± 1 | -24 ± 1 | [1,3] hydrogen shift |
| NN1CCC1(O)C=O | 59 ± 2 | -1 ± 1 | [1,3] shift of a group |
| [NH-][N+]1=C(O)COCC1 | 74 ± 1 | +7 ± 1 | [1,4] hydrogen shift |

CO/C(C)=C(/C)C(C)(C)CO

| product | barrier (kcal/mol) | reaction energy (kcal/mol) | kind |
|---|---|---|---|
| CO[C@]1(C)OCC(C)(C)[C@@H]1C | 58 ± 1 | -21 ± 1 |  |
| CO[C@H](C)[C@@]1(C)[C@H](O)C1(C)C | 75 ± 2 | +6 ± 1 |  |
| C=C=C(C)C(C)(C)CO.CO | 78 ± 1 | +28 ± 1 | loss of methanol |

FC12COC(=CN1)C(=S)S2

| product | barrier (kcal/mol) | reaction energy (kcal/mol) | kind |
|---|---|---|---|
| FC1=[NH+]C=C(C(=S)[S-])OC1 | 11 ± 1 | -5 ± 1 | ring opening |
| FC1([S-])COC(C#[S+])=CN1 | 14 ± 1 | -9 ± 1 | ring opening |
| FC12COC(=C(S)S1)C=N2 | 58 ± 1 | +1 ± 1 | [1,5] hydrogen shift |

CNC1=C(PN)CCC1

| product | barrier (kcal/mol) | reaction energy (kcal/mol) | kind |
|---|---|---|---|
| C/N=C1\CCCC1=P.N | 34 ± 1 | +24 ± 1 | loss of ammonia |
| CN[C@]12CCC[C@H]1P2N | 49 ± 1 | +3 ± 1 |  |
| CNC1=CCCC1=P.N | 62 ± 1 | +22 ± 1 | loss of ammonia |
| C/N=C1\CCCC1PN | 65 ± 1 | -1 ± 1 | [1,3] hydrogen shift |
| C.N=C1CCC/C1=P\N | 71 ± 1 | +5 ± 1 | loss of methane |

CNCN1C=CCP1

| product | barrier (kcal/mol) | reaction energy (kcal/mol) | kind |
|---|---|---|---|
| CNC[N+]1=CCC[P-]1 | 40 ± 1 | +14 ± 1 | hydrogen shift |
| C1=NPCC1.C=NC | 49 ± 1 | +15 ± 1 |  |
| CNC.c1cn[pH]c1 | 64 ± 2 | +13 ± 1 | loss of dimethylamine |
| CNC/N=C/C=C\P | 65 ± 1 | +22 ± 1 |  |

CC1NPCO1.CC=C1OCO1

| product | barrier (kcal/mol) | reaction energy (kcal/mol) | kind |
|---|---|---|---|
| CCC1(P2COC(C)N2)OCO1 | 46 ± 1 | -24 ± 1 | addition |
| CCC1(N2PCOC2C)OCO1 | 49 ± 1 | -22 ± 1 | addition |
| C[C@H]1NP([C@H](C)C2OCO2)CO1 | 61 ± 1 | -25 ± 1 | addition |

CC/C=C(\N)C(C)BN

| product | barrier (kcal/mol) | reaction energy (kcal/mol) | kind |
|---|---|---|---|
| CC/C=C(N)/C(C)=[BH-]\[NH3+] | 67 ± 1 | +37 ± 1 |  |
| C.C=CC(=N)C(C)BN | 68 ± 1 | +19 ± 1 | loss of methane |
| CCCC(=N)C(C)BN | 76 ± 1 | -4 ± 1 |  |
| CC[C@H]1NB[C@H](C)[C@@H]1N | 91 ± 1 | -4 ± 1 |  |
| CCBN.CCC=C=N | 103 ± 1 | +32 ± 1 |  |

C=NC(CN)(SC)/C(C)=N/C

| product | barrier (kcal/mol) | reaction energy (kcal/mol) | kind |
|---|---|---|---|
| C=N/C(CN)=C(\C)NC.C=S | 37 ± 1 | +26 ± 1 |  |
| C=N.C=NC(SC)/C(C)=N/C | 99 ± 1 | +22 ± 1 |  |

[BH3-]/[O+]=C(\C=C)CCF

| product | barrier (kcal/mol) | reaction energy (kcal/mol) | kind |
|---|---|---|---|
| BO/C(=C\C)CCF | 13 ± 1 | -38 ± 1 | [1,5] hydrogen shift |

CC(C)=CSS.C[C@]12N[C@H]1C2=O

| product | barrier (kcal/mol) | reaction energy (kcal/mol) | kind |
|---|---|---|---|
| CC(C)(C=S)O[C@@]1(S)[C@@H]2N[C@@]21C | 37 ± 1 | 0 ± 1 |  |

CN/C(F)=C(\C)C(C)OC

| product | barrier (kcal/mol) | reaction energy (kcal/mol) | kind |
|---|---|---|---|
| CN=C=C(C)C(C)OC.F | 48 ± 1 | +14 ± 1 | loss of hydrogen fluoride |
| C/C=C(\C)C(F)NC.C=O | 49 ± 1 | +6 ± 1 | loss of formaldehyde |